Calculated start, saddle point and product (gas phase, electronic energies; from a machine-learned potential, ±1.5 kJ/mol)

CO[C@@H](C)[C@@H](O)C(C)C → C=CC(O)C(C)C.CO (loss of methanol)

Start (Å)
C -2.077 -2.551 -0.312
O -1.874 -1.209 0.071
C -0.642 -0.661 -0.404
C -0.858 -0.141 -1.813
C -0.242 0.423 0.611
O -0.592 -0.001 1.916
C 1.254 0.743 0.661
C 1.850 1.193 -0.668
C 1.504 1.809 1.723
H -1.295 -3.196 0.098
H -2.097 -2.665 -1.398
H -3.041 -2.854 0.089
H 0.119 -1.453 -0.387
H -1.229 -0.939 -2.456
H -1.603 0.654 -1.795
H 0.052 0.247 -2.257
H -0.794 1.342 0.360
H -1.403 -0.510 1.811
H 1.749 -0.180 0.975
H 1.271 2.009 -1.103
H 2.863 1.559 -0.505
H 1.910 0.388 -1.397
H 2.571 2.008 1.815
H 1.012 2.743 1.445
H 1.121 1.497 2.691

Saddle point (Å), 272 kJ/mol above the start
C -2.110 -2.720 -0.096
O -2.033 -1.314 -0.179
C -0.238 -0.629 -0.621
C -0.633 -0.352 -1.948
C -0.144 0.415 0.449
O -0.519 -0.121 1.696
C 1.297 0.931 0.563
C 1.728 1.700 -0.680
C 1.432 1.813 1.800
H -1.725 -3.068 0.864
H -1.531 -3.198 -0.897
H -3.148 -3.043 -0.187
H 0.267 -1.561 -0.391
H -1.745 -0.868 -1.377
H -0.808 0.681 -2.217
H -0.280 -1.004 -2.735
H -0.795 1.256 0.175
H -1.358 -0.568 1.519
H 1.944 0.057 0.691
H 1.082 2.566 -0.835
H 2.746 2.067 -0.554
H 1.697 1.092 -1.581
H 2.454 2.183 1.882
H 0.766 2.674 1.725
H 1.181 1.268 2.705

Product (Å), 43 kJ/mol from the start
C -2.715 -2.750 0.602
O -2.689 -1.343 0.387
C 0.047 -0.466 -1.050
C -0.733 -0.220 -2.104
C 0.164 0.430 0.148
O -0.210 -0.281 1.319
C 1.590 0.933 0.359
C 2.095 1.692 -0.862
C 1.658 1.810 1.603
H -3.101 -2.908 1.604
H -1.717 -3.184 0.535
H -3.375 -3.246 -0.111
H 0.638 -1.376 -1.008
H -2.317 -1.185 -0.486
H -1.322 0.687 -2.161
H -0.780 -0.898 -2.946
H -0.490 1.302 0.004
H -1.119 -0.590 1.197
H 2.215 0.048 0.518
H 1.455 2.554 -1.066
H 3.103 2.063 -0.684
H 2.113 1.069 -1.755
H 2.679 2.143 1.781
H 1.035 2.698 1.470
H 1.304 1.275 2.480

Bond lengths, start to saddle to product (Å; atoms in order): O2–C3 1.43, 1.97, 3.21; C4–H14 1.09, 1.35, 2.46; O2–H14 2.62, 1.31, 0.96